Isomers by computed energy, kcal/mol (gas phase, no zero-point energy; best shapes found)

C/C=C(\Cl)SC  0.0
CS[C]C(C)Cl  42.3 ± 0.4
C/[C-]=C(\Cl)[SH+]C  79.0 ± 0.4

N#CC(=S)OC=N  0.0
N=CC(=C=O)N=S  23.9 ± 2.1
N=COC#CN=S  66.8 ± 2.1

CP1CC2(C1)SC2O  0.0
CP1C=C(C(O)S)C1  5.7 ± 0.6
C=C(/C=P/C)C(O)S  10.3 ± 0.6

C=C(S)C(C)(Cl)C(=O)CC  0.0
CC/C(OC(C)=S)=C(/C)Cl  3.6 ± 0.7
C=C(S)O/C(CC)=C(\C)Cl  18.4 ± 0.7